Easiest reactions found, calculated (electronic energies, gas phase; reactants and products apart; closed-shell steps only; from a machine-learned potential)

Reactant: C[C@H]1C=C2N[C@]1(C)CO2
Product: C[C@H]1[C@@H]2C[C@@]1(C)NC2=O
Reaction energy: -315 ± 3 kJ/mol
Barrier: 103 ± 9 kJ/mol

Reactant: C[C@H]1C=C2N[C@]1(C)CO2
Product: C/C=C\C1=[NH+][C-](C)CO1
Reaction energy: -106 ± 3 kJ/mol
Barrier: 108 ± 3 kJ/mol

* * *

Reactant: CPC1CCC(=O)O1
Product: C/P=C/CCC(=O)O
Reaction energy: 21 ± 2 kJ/mol
Barrier: 229 ± 2 kJ/mol

Reactant: CPC1CCC(=O)O1
Product: C/P=C\CCC(=O)O
Reaction energy: 26 ± 2 kJ/mol
Barrier: 265 ± 2 kJ/mol

Reactant: CPC1CCC(=O)O1
Product: CPC(=O)CCC=O
Reaction energy: 72 ± 2 kJ/mol
Barrier: 319 ± 2 kJ/mol

Reactant: CPC1CCC(=O)O1
Product: CP1OC1CCC=O
Reaction energy: 93 ± 2 kJ/mol
Barrier: 334 ± 2 kJ/mol

Reactant: CPC1CCC(=O)O1
Product: CPC(O)CC=C=O
Reaction energy: 141 ± 2 kJ/mol
Barrier: 335 ± 2 kJ/mol

Reactant: CPC1CCC(=O)O1
Product: O[C@]12CC[C@H](O1)PC2
Reaction energy: 43 ± 2 kJ/mol
Barrier: 352 ± 2 kJ/mol

Reactant: CPC1CCC(=O)O1
Product: CCC(=O)O/C=P/C
Reaction energy: 70 ± 2 kJ/mol
Barrier: 403 ± 3 kJ/mol

* * *

Reactant: CN1OC1C(=O)C#N
Product: CN(C=O)C(=O)C#N
Reaction energy: -309 ± 2 kJ/mol
Barrier: 163 ± 9 kJ/mol

Reactant: CN1OC1C(=O)C#N
Product: C/N=C\OC(=O)C#N
Reaction energy: -224 ± 2 kJ/mol
Barrier: 173 ± 9 kJ/mol

Reactant: CN1OC1C(=O)C#N
Product: CNC(=O)C(=O)C#N
Reaction energy: -285 ± 2 kJ/mol
Barrier: 176 ± 9 kJ/mol

Reactant: CN1OC1C(=O)C#N
Product: C=NC(O)C(=O)C#N
Reaction energy: -187 ± 2 kJ/mol
Barrier: 203 ± 3 kJ/mol

Reactant: CN1OC1C(=O)C#N
Product: CN1[OH+]/C1=C(\[O-])C#N
Reaction energy: 232 ± 2 kJ/mol
Barrier: 311 ± 2 kJ/mol

Reactant: CN1OC1C(=O)C#N
Product: CN1O/C1=C(/O)C#N
Reaction energy: 59 ± 2 kJ/mol
Barrier: 322 ± 2 kJ/mol

* * *

Reactant: C[SiH2]C=C=C(C)C
Product: CC(C)C1=C[SiH]1C
Reaction energy: 20 ± 2 kJ/mol
Barrier: 241 ± 2 kJ/mol

Reactant: C[SiH2]C=C=C(C)C
Product: C#CC(C)C.C=[SiH2]
Reaction energy: 247 ± 2 kJ/mol
Barrier: 263 ± 2 kJ/mol

Reactant: C[SiH2]C=C=C(C)C
Product: C=C(C)/C=C\[SiH2]C
Reaction energy: -30 ± 2 kJ/mol
Barrier: 296 ± 2 kJ/mol

Reactant: C[SiH2]C=C=C(C)C
Product: C#CC(=C)C.C[SiH3]
Reaction energy: 150 ± 2 kJ/mol
Barrier: 325 ± 2 kJ/mol

* * *

Reactant: CC1NSN=C1F
Product: CC1=C(F)N=[SH]N1
Reaction energy: 178 ± 2 kJ/mol
Barrier: 232 ± 2 kJ/mol

Reactant: CC1NSN=C1F
Product: C[C@H]1N=S=N[C@@H]1F
Reaction energy: 40 ± 2 kJ/mol
Barrier: 252 ± 2 kJ/mol

Reactant: CC1NSN=C1F
Product: CC(=N)C(F)N=S
Reaction energy: 109 ± 9 kJ/mol
Barrier: 274 ± 2 kJ/mol

Reactant: CC1NSN=C1F
Product: C/C=N/S/N=C/F
Reaction energy: 51 ± 2 kJ/mol
Barrier: 305 ± 2 kJ/mol

Reactant: CC1NSN=C1F
Product: C/C=N\S/N=C/F
Reaction energy: 49 ± 2 kJ/mol
Barrier: 305 ± 2 kJ/mol

Reactant: CC1NSN=C1F
Product: C/C(N)=C(\F)N=S
Reaction energy: 41 ± 2 kJ/mol
Barrier: 316 ± 2 kJ/mol

Reactant: CC1NSN=C1F
Product: CC(N=S)C(=N)F
Reaction energy: 80 ± 9 kJ/mol
Barrier: 395 ± 2 kJ/mol

* * *

Reactant: CC1C=CNO1.O=C(Cl)SS
Product: CC1C=CN(C(=O)SS)O1.Cl
Reaction energy: -45 ± 3 kJ/mol
Barrier: 60 ± 3 kJ/mol

Reactant: CC1C=CNO1.O=C(Cl)SS
Product: C[C@H]1O[NH+]=C[C@@H]1[C@@]([O-])(Cl)SS
Reaction energy: 69 ± 3 kJ/mol
Barrier: 87 ± 3 kJ/mol

Reactant: CC1C=CNO1.O=C(Cl)SS
Product: CC1=C[C@H](O[C@@H](Cl)SS)NO1
Reaction energy: -13 ± 3 kJ/mol
Barrier: 119 ± 3 kJ/mol

Reactant: CC1C=CNO1.O=C(Cl)SS
Product: CC1C=CN(C(=O)Cl)O1.SS
Reaction energy: -9 ± 3 kJ/mol
Barrier: 131 ± 3 kJ/mol